[R]C(O)COP(=O)(O)O: computed barriers against R (gas phase, no zero-point energy; products apart; closed-shell steps only; lowest routes found; ±0.8 kcal/mol)

R = oxiranyl: O=P(O)(O)OC[C@@H](O)[C@H]1CO1 → C=C(O)C1CO1.O=P(O)(O)O

| R | barrier (kcal/mol) | reaction energy (kcal/mol) |
|---|---|---|
| benzyl | 55 | 14 |
| chloro | 58 | 18 |
| ethynyl | 53 | 11 |
| 4-fluorophenyl | 52 | 12 |
| 2-oxopropyl | 54 | 14 |
| hydroxy | 62 | 15 |
| trifluoromethyl | 51 | 16 |
| tert-butyl | 52 | 14 |
| methylthio | 54 | 16 |
| propynyl | 55 | 13 |
| oxiranyl | 54 | 13 |